Ring closure (ring of 5): 4 computed examples (gas phase, electronic energies; closed-shell steps only; from a machine-learned potential, ±0.7 kcal/mol)

reaction energy, barrier in kcal/mol
COC(=O)C1C=C(c2ccco2)C1 | COC(=O)[C@H]1CC2=C3C=C[C@H](O3)[C@H]21 | 70.3 | 82.7
N#CCC1C=C(c2cccs2)C1 | N#CC[C@H]1CC2=C3C=C[C@H](S3)[C@H]21 | 76.2 | 92.2
C=CN/C(C)=C(\C)N | C[C-]1[NH+]=CCC1(C)N | 18.3 | 46.1
FC1C=C(c2ccco2)C1 | F[C@H]1CC2=C3C=C[C@@H](O3)[C@@H]21 | 71.2 | 82.2